Reactions found by calculation (electronic energies, gas phase; products apart; closed-shell steps only; ±0.7 kcal/mol)

reactant: C=C=N/[N:1]=C(\C)[CH2:2][N:3](C)[CH3:4]
product: C=C=N[NH:1]C(C)=[CH2:2].C[N:3]=[CH2:4]
bonds: broken C2-N3, C4-H5; formed N1-H5
barrier: 60.0 kcal/mol
reaction energy: 22.9 kcal/mol

reactant: C=C=N/[N:1]=C(\C)[CH2:2]N(C)C
product: C=C=N[NH:1]/C(C)=[CH:2]\N(C)C
bonds: broken C2-H3; formed N1-H3
barrier: 70.5 kcal/mol
reaction energy: 5.4 kcal/mol